Loss of hydrogen fluoride, calculated (electronic energies, gas phase; products apart; closed-shell steps only; machine-learned potential)

(barrier, reaction energy; kcal/mol)
C/C(F)=C1\CCN=N1 → C=C=C1CCN=N1.F: 78 ± 1, 27 ± 1
CC(P)(S)CC(F)=C=S → CC(P)(S)C=C=C=S.F: 72 ± 1, 12 ± 1
C=C(F)C(=C)C(C)N → C#CC(=C)C(C)N.F: 77 ± 1, 26 ± 1
CC[C@@]1(Cl)C[C@@H]1F → CCC1(Cl)C=C1.F: 79 ± 1, 29 ± 1
FC1(F)CCCC1 → F.FC1=CCCC1: 64 ± 1, 23 ± 1
C[C@@H](F)C[C@@H](O)CF → C=CCC(O)CF.F: 57 ± 1, 18 ± 1
O=C1COCC1OF → F.O=C1COC=CO1: 42 ± 2, -77 ± 1
COCC(F)(C=O)OC → COCC(=C=O)OC.F: 66 ± 1, 24 ± 1
O=C1COCC1OF → F.O=C1COCC1=O: 39 ± 2, -71 ± 1
CC(N)(F)C#CCF → CC(N)=C=C=CF.F: 52 ± 1, 22 ± 1